[3,3] sigmatropic shift: 12 computed examples (electronic energies, gas phase; closed-shell steps only)

barrier, reaction energy in kJ/mol
- CC(C=N)CN=S → C=NSN/C=C\C: 82 ± 9, -30 ± 9
- O=C=C1CC1C=C=S → C=C1C=CC(=S)C1=O: 128 ± 9, -199 ± 2
- C=C[S+](C)OC(C)=O → C/[S+]=C\COC(C)=O: 129 ± 2, -32 ± 2
- CC(F)(OC=S)C(O)=S → C/C(F)=C(\O)SSC=O: 137 ± 3, 6 ± 3
- CC#CC1OC1=O → CC1=C=CC(=O)O1: 181 ± 9, 36 ± 8
- C#CCOC(=O)/C=C/CN → C=C=COC(=O)/C=C/CN: 186 ± 3, -1 ± 3
- O=C=C1CC1C=C=S → S=C1C=CCC#CO1: 192 ± 2, 92 ± 2
- CC#CCOC(=O)/C=C/CN → C=C=C(C)OC(=O)/C=C/CN: 207 ± 3, 10 ± 3
- C=C(N)SC=C=O → C#COCC(N)=S: 208 ± 2, 99 ± 2
- C/C=C/OC(C)C(=O)NC → C/C=C(\NC)OC(C)C=O: 223 ± 3, 95 ± 3
- C=CC(=C)C(OC)C(C)=O → C=C=CCO/C(C)=C\OC: 282 ± 2, 159 ± 2
- C/C([O-])=C/C(=O)CCC#N → C=C=NC(C(=C)[O-])C(C)=O: 353 ± 3, 231 ± 3